Addition, calculated barrier (gas phase, no zero-point energy; relative to separate molecules; closed-shell steps only; from a machine-learned potential, ±4 kJ/mol)

(barrier; kJ/mol)
- CC1CN1O.O=NC(=O)Cl → C[C@@H]1[C@@H](O/N=C(\O)Cl)N1O: 194
- C/C=C1/C=NC1.NC(O)C#CS → C[C@@H](C(S)=C=C(N)O)[C@@H]1C=NC1: 135
- C#CCCO.CCCC(=N)O → C=C(CCO)NC(=O)CCC: 131
- C=C(Br)CSP.O=C(Br)N1OS1 → OC(Br)(C/C(Br)=C/SP)N1OS1: 129
- B1C=COC1.NCCNP → PNCCNC1CBCO1: 156
- O=B/C=C(/O)Cl.S=C=C1NP1 → [O-]B(/C=C(/O)Cl)[NH+]1PC1=C=S: -12
- BrC1C=NC1.N=CSC1CC1 → N[C@@H](SC1CC1)[C@H]1N=C[C@@H]1Br: 187
- CC/C=C(\Cl)Br.NS/C(N)=C\O → CCC[C@@](Cl)(Br)[C@H](O)C(=N)SN: 135
- CC1(C)CNC1.CCC(O)C=S → CCC(O)CSN1CC(C)(C)C1: 164
- C#CC1NS1.C=CC(C)(C)N → CC(C=C=C1NS1)C(C)(C)N: 143
- NC1=C=NSN1.O=C1CNN1S → NC1(N2CC(=O)N2S)C=NSN1: 26
- C#CCC(=C)Cl.N/C(F)=C/C=S → C#CC[C@@](C)(Cl)[C@@H](C=S)C(=N)F: 145
- C=CC(O)=C=O.O=C1CCNC1 → CC(OC1=CCNC1)C(O)=C=O: 176
- C1=CN=CC1.CC(N)CC=O → C[C@@H](N)CC(=O)[C@@H]1C=NCC1: 150
- C=C=CC#CF.NOCOC=O → C#C[C@@H](C#CF)[C@H](O)OCON: 177